Lowest calculated barriers found (electronic energies, gas phase; reactants and products apart; closed-shell steps only)

From C=C1CC1(O)N=O
  C=C1C[N+]([O-])=C1O   ΔE -98 ± 2 kJ/mol, barrier 102 ± 2 kJ/mol  ([1,2] shift of a group)
  O=NCC1=C(O)C1   ΔE +76 ± 2 kJ/mol, barrier 174 ± 2 kJ/mol  ([1,3] shift of a group)

From C[C@H]1C[C@](C)(C#CF)[C@H](S)O1
  CC(=C=CF)CC(C)OC=S   ΔE -42 ± 3 kJ/mol, barrier 131 ± 3 kJ/mol
  C[C@H](O)C[C@](C)(C#CF)C=S   ΔE +51 ± 3 kJ/mol, barrier 161 ± 3 kJ/mol
  C=CC[C@](C)(C#CF)[C@@H](O)S   ΔE +54 ± 3 kJ/mol, barrier 284 ± 3 kJ/mol
  C[C@@H]1O[C@@H](S)[C@@]2(C)/C(=C\F)[C@@H]12   ΔE -56 ± 3 kJ/mol, barrier 323 ± 9 kJ/mol

From NN1COCC(N)(/C=N/S)C1
  NN1COCC([NH3+])(/[C-]=N/S)C1   ΔE +231 ± 3 kJ/mol, barrier 249 ± 3 kJ/mol  ([1,3] hydrogen shift)
  NN1COC[C@]2(C1)N[C@@H]2NS   ΔE +62 ± 3 kJ/mol, barrier 293 ± 9 kJ/mol

From CC1=C=[S+][C-]=C1C.CC[SiH2]CN
  CC[Si@H](CN)[C@]12S[C@H]1C(C)=C2C   ΔE -303 ± 4 kJ/mol, barrier 85 ± 4 kJ/mol

From C=C[C@H]1OCC[C@H]1S
  C/C=C/OCCC=S   ΔE +52 ± 2 kJ/mol, barrier 155 ± 2 kJ/mol
  C/C=C\OCCC=S   ΔE +55 ± 2 kJ/mol, barrier 156 ± 2 kJ/mol
  C[C@H]1S[C@@H]2CCO[C@H]12   ΔE -42 ± 2 kJ/mol, barrier 206 ± 9 kJ/mol
  C[C@@H]1S[C@@H]2CCO[C@@H]21   ΔE -40 ± 2 kJ/mol, barrier 212 ± 9 kJ/mol
  C1C[C@H]2SCC[C@H]2O1   ΔE -95 ± 2 kJ/mol, barrier 241 ± 9 kJ/mol
  C/C=C\OC/C=C/S   ΔE +61 ± 2 kJ/mol, barrier 273 ± 2 kJ/mol
  C[C@H]1[C@H]2O[C@@H]1C[C@H]2S   ΔE +29 ± 2 kJ/mol, barrier 280 ± 9 kJ/mol
  C=CC1C=CCO1.S   ΔE +83 ± 2 kJ/mol, barrier 300 ± 3 kJ/mol  (loss of hydrogen sulfide)
  C=CCOCCC=S   ΔE +74 ± 2 kJ/mol, barrier 303 ± 2 kJ/mol
  C=C=CC(S)CCO   ΔE +80 ± 2 kJ/mol, barrier 315 ± 2 kJ/mol
  C/C=C/C(S)CC=O   ΔE -14 ± 2 kJ/mol, barrier 323 ± 2 kJ/mol
  C=CC(C=S)OCC   ΔE +67 ± 2 kJ/mol, barrier 357 ± 9 kJ/mol

From C#CC(C)(C=O)/N=C(/Br)CF
  C=C=C(C)/N=C(/Br)CF.[C-]#[O+]   ΔE -32 ± 3 kJ/mol, barrier 188 ± 3 kJ/mol  (loss of carbon monoxide)
  C=C1N(/C(Br)=C\F)C1(C)C=O   ΔE +16 ± 3 kJ/mol, barrier 213 ± 3 kJ/mol
  C#C/C(C)=N/C(Br)=C/F.C=O   ΔE +107 ± 3 kJ/mol, barrier 269 ± 3 kJ/mol  (loss of formaldehyde)
  C#C[C@]1(C)N=C(Br)[C@H](F)[C@H]1O   ΔE -66 ± 3 kJ/mol, barrier 320 ± 3 kJ/mol